Calculated reactions, lowest barriers found (gas phase, electronic energies; reactants and products apart; closed-shell steps only)

reaction, barrier, reaction energy (kcal/mol)
CN(P)SN=C=C=C=O>>C[N+](=P)[S-].N#CC=C=O  39.5 ± 2.1  -0.9 ± 0.7
CN(P)SN=C=C=C=O>>CN(P)SC(=C=O)C#N  39.8 ± 0.6  -24.5 ± 0.6
CN(P)SN=C=C=C=O>>C[N+](=P)[S-].N=C=C=C=O  41.5 ± 0.6  15.4 ± 0.6
CN(P)SN=C=C=C=O>>CN1PC(C#C[O-])N=[S+]1  44.2 ± 2.1  36.1 ± 2.2
CN(P)SN=C=C=C=O>>CN1PC2C(=C=O)N2S1  50.4 ± 2.1  11.6 ± 0.7
C#CC12CC(C)=C1OC2=O>>C#CC(=C=O)CC(C)=C=O  15.4 ± 0.4  -40.1 ± 0.4
C#CC12CC(C)=C1OC2=O>>C#CC1=C(C(=C)C)OC1=O  20.4 ± 0.4  -43.5 ± 0.4
C[C@H]1C=CS[C@@H]1C>>C[C@H]1C(C=S)[C@@H]1C  64.7 ± 2.1  22.8 ± 0.6
C[C@H]1C=CS[C@@H]1C>>C=CC(C)CC=S  69.7 ± 0.5  21.9 ± 0.5
C[C@H]1C=CS[C@@H]1C>>CC/C(C)=C\C=S  71.8 ± 0.7  13.3 ± 0.5
C[C@H]1C=CS[C@@H]1C>>CC(C)/C=C\C=S  77.0 ± 0.6  16.1 ± 0.5
C#CC(C)C=C.OC1(S)NO1>>C=C[C@H](C)C(=C)O[C@]1(S)NO1  47.9 ± 0.8  -28.3 ± 0.8
C#CC(C)C=C.OC1(S)NO1>>C=C[C@H](C)/C=C/O[C@]1(S)NO1  55.5 ± 0.8  -26.8 ± 0.8